Calculated reactions, lowest barriers found (gas phase, electronic energies; products apart; machine-learned potential, ±0.5 kcal/mol)

reaction, barrier, reaction energy (kcal/mol)
CCC(Br)OC>>Br.C/C=C/OC,37.4,22.1
CCC(Br)OC>>Br.COC1CC1,54.6,33.8
CCC(Br)OC>>CBr.CCC=O,68.5,7.6
CCC(Br)OC>>COC(C)CBr,68.9,3.8
CCC(Br)OC>>C=COC.CBr,89.7,26.5